Lowest calculated barriers found (gas phase, electronic energies; products apart; closed-shell steps only)

reaction, reaction energy, barrier (kJ/mol)
CC1(N)C[SiH2]C1>>C=C(C)C[SiH2]N,-89 ± 2,199 ± 2
CC1(N)C[SiH2]C1>>C=C(C)N.C=[SiH2],188 ± 2,211 ± 2
C#CC([SiH2]C)N(C)N>>C#C/C=N\C.C[SiH2]N,-97 ± 2,169 ± 2
C#CC([SiH2]C)N(C)N>>C=C=C[SiH2]C.CN=N,27 ± 2,182 ± 3
C#CC([SiH2]C)N(C)N>>C#C/C(=N\C)[SiH2]C.N,-50 ± 2,235 ± 2
C#CC([SiH2]C)N(C)N>>C#CC(N=C)[SiH2]C.N,-32 ± 2,309 ± 2
CC(C)=C=CC(C)C>>C#CC(C)C.C=CC,119 ± 1,256 ± 1
CC(C)=C=CC(C)C>>C=C(C)/C=C/C(C)C,-56 ± 1,294 ± 1
CC(C)=C=CC(C)C>>CC1C=CC(C)(C)C1,-109 ± 1,438 ± 1
CC1=[O+]C(O)[BH-]1Cl>>C[C@@H]1O[C@H](O)B1Cl,1 ± 2,76 ± 2
CC1=[O+]C(O)[BH-]1Cl>>C=C1OC([OH2+])[BH-]1Cl,129 ± 2,218 ± 2
O=C1CCOCC1(F)Cl>>Cl.O=C1CCOC=C1F,51 ± 3,258 ± 3
O=C1CCOCC1(F)Cl>>C=CC(=O)C(F)(Cl)CO,33 ± 3,282 ± 3
O=C1CCOCC1(F)Cl>>F.O=C1CCOC=C1Cl,16 ± 3,285 ± 3
O=C1CCOCC1(F)Cl>>OC1=CCOCC1(F)Cl,26 ± 3,300 ± 3
O=C1CCOCC1(F)Cl>>O=C=CCOCC(F)Cl,91 ± 3,414 ± 3
C=C(N)C(C)(F)ON>>C=C(N)C(=C)ON.F,83 ± 2,212 ± 2
C=C(N)C(C)(F)ON>>C/C(N)=C(/C)F.N=O,147 ± 2,214 ± 2
C=C(N)C(C)(F)ON>>C[C@@]1(N)NO[C@@]1(C)F,-1 ± 2,264 ± 2
C=C(N)C(C)(F)ON>>CC(=N)C(C)(F)ON,-14 ± 2,281 ± 2